Computed activation energies (gas phase, no zero-point energy; relative to separate molecules; ±0.03 eV)

# C=C1OC1ON.CC(=O)N(C)O
1. CC(=O)N(C)O[C@@]1(C)O[C@H]1ON; barrier 1.68 eV  (addition)
2. C=C(OC[C@@H]1O[C@@H]1ON)N(C)O; barrier 2.43 eV  (addition)
3. CC(=O)N(C)OC[C@@H]1O[C@@H]1ON; barrier 2.79 eV  (addition)
4. CC(=O)N(C)OC[C@@H]1O[C@H]1ON; barrier 2.90 eV  (addition)

# C=C=C(C)Cl.CC(C#N)C#N
1. C=CC(C)(Cl)N=C=C(C)C#N; barrier 1.49 eV  (addition)

# BrSC1CN1.C=CC(=N)SC
1. CS/C(N)=C/CC1(SBr)CN1; barrier 1.90 eV  (addition)
2. CSC(=N)CCN1CC1SBr; barrier 1.97 eV  (addition)

# CC(=O)OP.CC1=NC(C)N1
1. CC(=O)N1C(C)=NC1C.OP; barrier 1.35 eV